Calculated reactions, lowest barriers found (gas phase, electronic energies; relative to separate molecules; from a machine-learned potential, ±0.9 kcal/mol)

C=C1N2CCN12.C=C=C(O)CS

| product | reaction energy (kcal/mol) | barrier (kcal/mol) | kind |
|---|---|---|---|
| C=C=C(CS)OC1(C)N2CCN21 | -31.5 | 50.4 | addition |